Computed reactions, easiest found (electronic energies, gas phase; relative to separate molecules; from a machine-learned potential, ±0.8 kcal/mol)

# C=[N+](C)[O-].CN(C)/C=C/C=O
→ CN1C[C@H](C=O)[C@@H](N(C)C)O1: energy change -22.6 kcal/mol, barrier 11.6 kcal/mol
→ CN1C[C@H](N(C)C)[C@@H](C=O)O1: energy change -18.1 kcal/mol, barrier 18.3 kcal/mol
→ CON(C)CN(C)/C=C/C=O: energy change -16.2 kcal/mol, barrier 84.7 kcal/mol